Computed reactions, easiest found (electronic energies, gas phase; reactants and products apart; closed-shell steps only)

Start: C[Si](C)(C)C(O)CCCl
→ C=CC(O)[Si](C)(C)C.Cl: barrier 62.8 ± 0.6 kcal/mol, ΔE 18.0 ± 0.6 kcal/mol
→ CC(CCCl)[Si](C)(C)O: barrier 65.2 ± 0.6 kcal/mol, ΔE -36.1 ± 0.6 kcal/mol
→ C[Si](C)(C)/C=C/CCl.O: barrier 65.4 ± 0.6 kcal/mol, ΔE 8.7 ± 0.6 kcal/mol
→ CCCl.C[Si](C)(C)C=O: barrier 92.7 ± 0.7 kcal/mol, ΔE 18.3 ± 0.6 kcal/mol

Start: C[Si](C)(C)C(O)CC(F)(F)F
→ C[Si](C)(C)/C=C\C(F)(F)F.O: barrier 66.5 ± 0.8 kcal/mol, ΔE 13.2 ± 0.8 kcal/mol
→ C[Si](C)(C)C(O)C=C(F)F.F: barrier 77.5 ± 0.8 kcal/mol, ΔE 33.1 ± 0.8 kcal/mol
→ C[Si](C)(C)C(=O)CC(F)(F)F.[H][H]: barrier 93.2 ± 0.8 kcal/mol, ΔE 26.8 ± 0.8 kcal/mol
→ CC(F)(F)F.C[Si](C)(C)C=O: barrier 94.8 ± 0.8 kcal/mol, ΔE 17.0 ± 0.8 kcal/mol
→ C[Si](C)(C)C(O)C(F)(F)CF: barrier 107.2 ± 0.8 kcal/mol, ΔE 12.5 ± 0.8 kcal/mol
→ C[Si](C)(C)C(CO)C(F)(F)F: barrier 110.5 ± 0.8 kcal/mol, ΔE -1.1 ± 0.8 kcal/mol

Start: C/C(=C/N)C(=O)C(C)S
→ C/C(C=N)=C(/O)C(C)S: barrier 11.5 ± 0.6 kcal/mol, ΔE 9.0 ± 0.6 kcal/mol
→ C/C(=C/N)[C@@]1(O)S[C@@H]1C: barrier 28.6 ± 0.6 kcal/mol, ΔE 16.4 ± 0.6 kcal/mol
→ C[C@@H](C=N)[C@]1(O)S[C@@H]1C: barrier 45.1 ± 0.7 kcal/mol, ΔE 18.1 ± 0.6 kcal/mol
→ CC(=C=O)CN.CC=S: barrier 63.7 ± 0.6 kcal/mol, ΔE 43.5 ± 0.6 kcal/mol
→ C=CC(=O)/C(C)=C\N.S: barrier 69.8 ± 2.1 kcal/mol, ΔE 22.3 ± 0.6 kcal/mol

Start: CO[C@@H]1[C@@H]2S[C@]12C
→ CO/C=C(\C)C=S: barrier 30.1 ± 0.5 kcal/mol, ΔE -32.3 ± 0.5 kcal/mol

Start: C=C(O)N(O)CCO
→ C=C([O-])[NH+](O)CCO: barrier 36.9 ± 0.6 kcal/mol, ΔE 7.0 ± 0.6 kcal/mol
→ CC1(O)OCCN1O: barrier 42.0 ± 0.6 kcal/mol, ΔE -20.7 ± 0.6 kcal/mol
→ CC(=O)N(O)CCO: barrier 44.8 ± 0.6 kcal/mol, ΔE -24.2 ± 0.6 kcal/mol
→ C=C(O)/N=C\CO.O: barrier 56.0 ± 0.6 kcal/mol, ΔE -24.2 ± 0.6 kcal/mol
→ C=C(O)/N=C/CO.O: barrier 62.6 ± 0.6 kcal/mol, ΔE -26.3 ± 0.6 kcal/mol
→ C=CN(O)C(=C)O.O: barrier 67.5 ± 0.6 kcal/mol, ΔE 9.2 ± 0.6 kcal/mol

Start: CCC#CPS.O=C=CC(F)=S
→ CCC#CP(S)S/C(F)=C\C=O: barrier 16.8 ± 0.9 kcal/mol, ΔE -26.9 ± 0.8 kcal/mol
→ CCC(=C=PS)C(F)(S)C=C=O: barrier 26.2 ± 0.9 kcal/mol, ΔE -14.1 ± 0.8 kcal/mol
→ CCC#CP(S)C(C=O)C(F)=S: barrier 34.4 ± 0.8 kcal/mol, ΔE -21.4 ± 0.9 kcal/mol
→ CCC#CPSC(=O)CC(F)=S: barrier 37.1 ± 0.8 kcal/mol, ΔE -23.9 ± 0.8 kcal/mol

Start: CSC(=O)CCON
→ CS.NOCC=C=O: barrier 69.7 ± 0.6 kcal/mol, ΔE 36.4 ± 0.6 kcal/mol
→ NO.O=C1CCCS1: barrier 99.5 ± 0.6 kcal/mol, ΔE -2.9 ± 0.6 kcal/mol
→ C=S.NOCCC=O: barrier 122.0 ± 0.6 kcal/mol, ΔE 39.9 ± 0.6 kcal/mol

Start: CCC(Cl)/C(S)=N\C
→ CCC(Cl)C(=S)NC: barrier 32.3 ± 0.6 kcal/mol, ΔE -18.3 ± 0.6 kcal/mol